Lowest calculated barriers found (gas phase, electronic energies; products apart; ±2 kJ/mol)

reactant: O=C=C1C(=O)C1F
product: O=C=C=CF.[C-]#[O+]
barrier: 93 kJ/mol
reaction energy: -54 kJ/mol

reactant: O=C=C1C(=O)C1F
product: O=C(F)C1=CC1=O
barrier: 215 kJ/mol
reaction energy: -52 kJ/mol